Lowest calculated barriers found (gas phase, no zero-point energy; reactants and products apart)

Start: C=N/C=C\C#N.[SiH3]/C=C1/CN1

| product | reaction energy (kcal/mol) | barrier (kcal/mol) |
|---|---|---|
| N#CC=C=NC[C@H]([SiH3])[C@@H]1CN1 | -23.8 ± 0.8 | 32.3 ± 0.8 |

* * *

Start: CC(C)(/C=N/C1COC1)N=O

| product | reaction energy (kcal/mol) | barrier (kcal/mol) |
|---|---|---|
| CC(C)(C#[N+]C1COC1)N[O-] | 28.1 ± 2.2 | 53.0 ± 0.8 |
| CC(C)(N=O)C1COCC=N1 | -21.4 ± 0.8 | 53.8 ± 2.1 |
| CC(/C=N/C1COC1)CN=O | 3.3 ± 0.8 | 74.5 ± 2.1 |
| C=C(CO)/N=C/C(C)(C)N=O | -13.2 ± 0.8 | 84.6 ± 0.8 |

* * *

Start: CN1NC=NCC1F

| product | reaction energy (kcal/mol) | barrier (kcal/mol) |
|---|---|---|
| C/N=C/F.C=NC=N | 14.5 ± 0.6 | 46.5 ± 0.6 |
| C/N=C\F.C=NC=N | 13.7 ± 0.6 | 50.3 ± 0.6 |
| C=NC(F)CNC=N | -13.6 ± 0.6 | 56.6 ± 0.6 |
| C[NH+]1NC=N[CH-]C1F | 61.4 ± 0.6 | 79.8 ± 0.6 |
| CNN/C=N\C=C\F | 23.5 ± 0.6 | 81.9 ± 2.1 |